Calculated reactions, lowest barriers found (electronic energies, gas phase; products apart, ions in contact; machine-learned potential)

reaction, reaction energy, barrier (kcal/mol)
C=C(CBC)CCN>>C=C(C)CBC.C=N  21.6 ± 0.6  50.3 ± 0.6
C=C(CBC)CCN>>C=CC(=C)CBC.N  11.2 ± 0.6  63.1 ± 0.6
C=C(CBC)CCN>>C=C(BCC)CCN  2.2 ± 0.6  64.3 ± 0.6
C=C(CBC)CCN>>NCCC1CBCC1  -11.2 ± 0.6  72.3 ± 2.1
C=C(CBC)CCN>>CBCC1(C)CCN1  6.8 ± 0.6  73.7 ± 0.6
CCC(Cl)=C=C(F)F>>CCC#CC(F)(F)Cl  -5.4 ± 0.6  45.1 ± 0.6
CCC(Cl)=C=C(F)F>>C=C.FC(F)C#CCl  31.0 ± 0.6  59.1 ± 0.6
CCC(Cl)=C=C(F)F>>CC=C=C=C(F)F.Cl  23.1 ± 0.6  60.3 ± 0.6
CCC(Cl)=C=C(F)F>>CCC(F)(Cl)C#CF  15.4 ± 0.6  70.5 ± 0.6
CCC(Cl)=C=C(F)F>>C/C=C(\Cl)C#CF.F  25.3 ± 0.6  73.2 ± 0.6
CCC(Cl)=C=C(F)F>>CC(Cl)C=C=C(F)F  0.1 ± 0.6  85.9 ± 0.6
CNC1(O)CN1O>>C=[N+]=C(O)NC.[OH-]  25.6 ± 0.5  41.2 ± 0.5
CNC1(O)CN1O>>CNC(C)(O)N=O  -10.6 ± 0.5  55.9 ± 2.1
CNC1(O)CN1O>>CN[C]CN=O.O  44.0 ± 0.5  63.2 ± 0.5
CNC1(O)CN1O>>CNC1(O)C=N1.O  -12.5 ± 0.5  63.8 ± 0.5
CNC1(O)CN1O>>C/N=C1\CN1O.O  23.9 ± 0.5  64.4 ± 0.5